Calculated reactions and barriers (electronic energies, gas phase; products apart; machine-learned potential, ±3 kJ/mol)

CC[C:2](C)(N=[CH2:1])[CH2:3][PH:4]C>>CC/[C:2](C)=N/[CH3:1].C[P:4]=[CH2:3]
broken C2–C3, P4–H5; formed C1–H5
barrier 177 kJ/mol   ΔE 81 kJ/mol

CPC[C:2](C)(N=[CH2:1])[CH2:3][CH3:4]>>CPC/[C:2](C)=N/[CH3:1].[CH2:3]=[CH2:4]
broken C2–C3, C4–H5; formed C1–H5
barrier 229 kJ/mol   ΔE 87 kJ/mol

CCC(C)(C[PH:3]C)[N:2]=[CH2:1]>>CCC1(C)C[P:3](C)[CH2:1][NH:2]1
broken P3–H4; formed C1–P3, N2–H4
barrier 310 kJ/mol   ΔE -86 kJ/mol

CCC(C)(CPC)[N:2]=[CH2:1]>>CCC(C)(CPC)[NH:2][CH:1]
broken C1–H3; formed N2–H3
barrier 338 kJ/mol   ΔE 143 kJ/mol

---

C#CCNC(=[S:1])[NH:2]Cl>>C#CCN/C([SH:1])=[N:2]\Cl
broken N2–H3; formed S1–H3
barrier 128 kJ/mol   ΔE 32 kJ/mol

ClNC([NH:1][CH2:3]C#[CH:4])=[S:2]>>ClNC(=[NH:1])[S:2][CH:4]=C=[CH2:3]
broken N1–C3; formed S2–C4
barrier 162 kJ/mol   ΔE 35 kJ/mol

C#CC[NH:1]C(NCl)=[S:2]>>C#CC/[N:1]=C(\NCl)[SH:2]
broken N1–H3; formed S2–H3
barrier 191 kJ/mol   ΔE 83 kJ/mol

C#CC[NH:1]C(=S)[NH:2]Cl>>C#CC[NH2+:1]/C([S-])=[N:2]/Cl
broken N2–H3; formed N1–H3
barrier 194 kJ/mol   ΔE 90 kJ/mol

C#CC[NH:1]C(=S)[NH:2]Cl>>C#CC/[N:1]=C(\[S-])[NH2+:2]Cl
broken N1–H3; formed N2–H3
barrier 207 kJ/mol   ΔE 139 kJ/mol

ClNC([NH:1]C[C:3]#[CH:4])=[S:2]>>ClNC1=[N:1]C[CH:3]=[CH:4][S:2]1
broken N1–H5; formed S2–C4, C3–H5
barrier 327 kJ/mol   ΔE -88 kJ/mol

---

ClCC1[CH:1]=CC=CC=[CH:2]1>>ClC[C@@H]1[C@H:1]2C=CC=C[C@@H:2]12
formed C1–C2
barrier 43 kJ/mol   ΔE 20 kJ/mol

ClCC1[CH:1]=CC=CC=[CH:2]1>>ClC[C@H]1[C@H:1]2C=CC=C[C@@H:2]12
formed C1–C2
barrier 47 kJ/mol   ΔE 20 kJ/mol

ClC[CH:2]1C=CC=[CH:1]C=C1>>ClC[C:2]1=CC=C[CH2:1]C=C1
broken C2–H3; formed C1–H3
barrier 165 kJ/mol   ΔE -2 kJ/mol

Cl[CH2:3]C1[CH:1]=CC=CC=[CH:2]1>>Cl[C@H:3]1[C@@H]2[CH2:1]C=CC=C[C@@H:2]21
broken C3–H4; formed C1–H4, C2–C3
barrier 277 kJ/mol   ΔE 57 kJ/mol

ClCC1C=C[CH:2]=CC=[CH:1]1>>ClC[C@H]1C=C[C@H:2]2C=C[C@H:1]12
formed C1–C2
barrier 373 kJ/mol   ΔE 244 kJ/mol

Cl[CH2:3]C1C=C[CH:1]=[CH:2]C=C1>>Cl[C@H:3]1[C@@H]2C=C[C@H:1]1[CH2:2]C=C2
broken C3–H4; formed C1–C3, C2–H4
barrier 416 kJ/mol   ΔE -21 kJ/mol